Calculated reactions, lowest barriers found (electronic energies, gas phase; relative to separate molecules; machine-learned potential)

From C#C/C=C\C=C.C=CN(C)C

| product | reaction energy (eV) | barrier (eV) | kind |
|---|---|---|---|
| C=C[C@H]1C=C=CC[C@@H]1N(C)C | -0.18 ± 0.03 | 1.19 ± 0.03 | [4+2] cycloaddition |

From C=C/C=C\CC(=O)O.C=CN(C)C

| product | reaction energy (eV) | barrier (eV) | kind |
|---|---|---|---|
| CN(C)[C@H]1CC=C[C@H](CC(=O)O)C1 | -1.65 ± 0.04 | 1.33 ± 0.10 | [4+2] cycloaddition |
| C=CC(/C=C/C(=O)O)CCN(C)C | -0.72 ± 0.04 | 1.89 ± 0.04 | addition |

From C=C/C=C/COC.C=CN(C)C

| product | reaction energy (eV) | barrier (eV) | kind |
|---|---|---|---|
| COC[C@H]1C=CCC[C@H]1N(C)C | -1.57 ± 0.04 | 0.89 ± 0.04 | [4+2] cycloaddition |

From C=C/C=C/CC#N.C=CN(C)C

| product | reaction energy (eV) | barrier (eV) | kind |
|---|---|---|---|
| CN(C)[C@H]1CCC=C[C@@H]1CC#N | -1.68 ± 0.04 | 1.23 ± 0.04 | [4+2] cycloaddition |
| C=C[C@H](/C=C/C#N)[C@H](C)N(C)C | -0.63 ± 0.04 | 1.24 ± 0.04 | addition |

From C=C/C=C/C1CO1.CC(=O)O

| product | reaction energy (eV) | barrier (eV) | kind |
|---|---|---|---|
| CC(=O)O[C@H](C)/C=C/[C@@H]1CO1 | -0.57 ± 0.02 | 1.56 ± 0.02 | addition |
| C=C(O)O[C@H](C)/C=C/[C@H]1CO1 | 0.61 ± 0.02 | 2.14 ± 0.02 | addition |
| CC(O)(O)CC=C=CC1CO1 | 0.63 ± 0.02 | 2.55 ± 0.02 | addition |
| C[C@H](O)OCC=C=C[C@H]1CO1 | 1.19 ± 0.02 | 3.05 ± 0.02 | addition |

From C#C/C=C/C=C.CC(=O)O

| product | reaction energy (eV) | barrier (eV) | kind |
|---|---|---|---|
| C#C[C@H]1C=CC[C@@](C)(O)O1 | -0.08 ± 0.02 | 1.75 ± 0.02 | [4+2] cycloaddition |
| C=C[C@H]1C=C=C[C@@](C)(O)O1 | 1.15 ± 0.02 | 2.04 ± 0.02 | [4+2] cycloaddition |
| C=C[C@H]1C=C=C[C@](C)(O)O1 | 1.10 ± 0.02 | 2.04 ± 0.02 | [4+2] cycloaddition |
| C=C=CC(C=C)OC(C)=O | -0.35 ± 0.02 | 2.20 ± 0.02 | addition |
| C#CC(/C=C\C)CC(=O)O | -0.66 ± 0.02 | 2.23 ± 0.09 | addition |
| C=C[C@H]1C=C=CO[C@]1(C)O | 1.06 ± 0.02 | 2.34 ± 0.02 | [4+2] cycloaddition |
| C=C/C=C/C(=C)CC(=O)O | -1.57 ± 0.02 | 2.40 ± 0.09 | addition |

From C=C/C=C/F.CC(=O)O

| product | reaction energy (eV) | barrier (eV) | kind |
|---|---|---|---|
| C=CCC(F)OC(C)=O | -0.74 ± 0.03 | 1.53 ± 0.03 | addition |
| C[C@]1(O)CC=C[C@@H](F)O1 | -0.68 ± 0.03 | 1.58 ± 0.03 | [4+2] cycloaddition |
| CC(=O)OC(C)/C=C/F | -0.62 ± 0.03 | 1.58 ± 0.03 | addition |
| C=C(O)OC(C)/C=C/F | 0.60 ± 0.03 | 2.04 ± 0.03 | addition |

From C=C/C=C\F.CC(=O)O

| product | reaction energy (eV) | barrier (eV) | kind |
|---|---|---|---|
| C=CCC(F)OC(C)=O | -0.72 ± 0.03 | 1.55 ± 0.03 | addition |
| CC(=O)OC(C)/C=C\F | -0.57 ± 0.03 | 1.57 ± 0.03 | addition |
| CC(=O)OCC/C=C\F | -0.51 ± 0.03 | 1.71 ± 0.03 | addition |
| C[C@]1(O)CC=C[C@H](F)O1 | -0.60 ± 0.03 | 1.79 ± 0.03 | [4+2] cycloaddition |
| C[C@]1(O)OCC=C[C@@H]1F | -0.32 ± 0.03 | 1.92 ± 0.03 | [4+2] cycloaddition |
| O=C(O)CC/C=C\CF | -0.77 ± 0.03 | 2.46 ± 0.09 | addition |

From C=C/C=C\C#N.CC(=O)O

| product | reaction energy (eV) | barrier (eV) | kind |
|---|---|---|---|
| C[C@]1(O)OCC=C[C@@H]1C#N | -0.15 ± 0.03 | 1.81 ± 0.03 | [4+2] cycloaddition |
| C[C@]1(O)CC=C[C@@H](C#N)O1 | -0.12 ± 0.03 | 1.97 ± 0.03 | [4+2] cycloaddition |
| C[C@]1(O)CC=C[C@H](C#N)O1 | -0.09 ± 0.03 | 1.98 ± 0.03 | [4+2] cycloaddition |

From C=C/C=C\C1CO1.CC(=O)O

| product | reaction energy (eV) | barrier (eV) | kind |
|---|---|---|---|
| C[C@]1(O)OCC=C[C@H]1[C@H]1CO1 | -0.34 ± 0.02 | 2.01 ± 0.02 | [4+2] cycloaddition |

From C=C/C=C\c1ccc(F)cc1.CC(=O)O

| product | reaction energy (eV) | barrier (eV) | kind |
|---|---|---|---|
| C/C=C/C(OC(C)=O)c1ccc(F)cc1 | -0.52 ± 0.05 | 1.88 ± 0.05 | addition |

From C=C/C=C\Br.CC(=O)O

| product | reaction energy (eV) | barrier (eV) | kind |
|---|---|---|---|
| CC(=O)OCC/C=C\Br | -0.49 ± 0.03 | 1.64 ± 0.03 | addition |
| C[C@]1(O)OCC=C[C@@H]1Br | -0.33 ± 0.03 | 1.95 ± 0.03 | [4+2] cycloaddition |
| C[C@]1(O)CC=C[C@@H](Br)O1 | -0.50 ± 0.03 | 2.01 ± 0.03 | [4+2] cycloaddition |
| C[C@]1(O)OCC=C[C@H]1Br | -0.33 ± 0.03 | 2.02 ± 0.03 | [4+2] cycloaddition |
| C=CCC(Br)OC(=C)O | 0.58 ± 0.03 | 2.40 ± 0.03 | addition |
| O=C(O)CC/C=C\CBr | -0.91 ± 0.03 | 2.41 ± 0.09 | addition |